Addition, calculated (gas phase, no zero-point energy; relative to separate molecules; closed-shell steps only)

(barrier, reaction energy; kJ/mol)
CN(C)C1C=CCC1.[SiH4] → CN(C)[C@H]1CCC[C@@H]1[SiH3]: 222 ± 3, -113 ± 3
FC1C=CCC1.P → F[C@H]1CCC[C@H]1P: 198 ± 2, -88 ± 2
COCC1C=CCC1.[SiH4] → COC[C@H]1CC[C@H]([SiH3])C1: 225 ± 3, -114 ± 3
C1=CC(c2ccco2)CC1.CS → SC[C@]1([C@H]2C=CCC2)C=CCO1: 262 ± 4, -14 ± 4
CC(=O)CC1C=CCC1.P → C[C@H](C[C@@H]1C=CCC1)OP: 276 ± 3, -58 ± 3
OC(O)C1=CC1.OP1CCC1 → OC(O)[C@H]1C[C@@H]1OP1CCC1: 182 ± 3, -169 ± 3
C=C(C)C1C=CCC1.S → C=C(C)[C@H]1CC[C@@H](S)C1: 200 ± 3, -80 ± 3
CC(=O)CC1C=CCC1.[SiH4] → CC(=O)C[C@H]1CC[C@H]([SiH3])C1: 227 ± 3, -114 ± 3
C#N.CC1C=CCC1 → C=N[C@H]1C=CC[C@H]1C: 191 ± 2, -9 ± 2
C#CCC1C=CCC1.O → O/C=C/CC1C=CCC1: 239 ± 2, -110 ± 2